Loss of methanol: 12 computed examples (gas phase, no zero-point energy; products apart; closed-shell steps only; from a machine-learned potential)

(reaction energy, barrier; kcal/mol)
CO[C@](C)(SCC=O)[C@@H](C)Cl | C/C(Cl)=C(/C)SCC=O.CO | 17.4 ± 0.8 | 70.2 ± 0.8
COC(C)(C)SCCN | C=C(C)SCCN.CO | 18.7 ± 0.6 | 66.7 ± 0.6
CO[C@H](O)[C@H](C)[C@H](C)CCO | C=C(C)[C@@H](C)[C@@H](O)OC.CO | 22.8 ± 0.5 | 92.1 ± 0.5
CO[C@H](C)[C@@H](C)C(=N)O | C=CC(C)C(=N)O.CO | 19.5 ± 0.6 | 69.3 ± 0.6
CC/C(=C\O)C(C)OC | C=C/C(=C/O)CC.CO | 14.5 ± 0.4 | 66.0 ± 0.4
COC(=O)C(C)C(C)(C)SC | CO.CSC(C)(C)C(C)=C=O | 39.9 ± 0.8 | 83.6 ± 0.8
CCC(O)(OC)C(C)(C)C | C/C=C(\O)C(C)(C)C.CO | 17.7 ± 0.4 | 62.6 ± 0.4
CO[C@H]1C(N)[C@@H]1OC | CO.COC1C=C1N | 27.9 ± 0.6 | 82.7 ± 0.6
C=C=CC(CN)OC | C=C=C=CCN.CO | 26.2 ± 0.6 | 69.8 ± 0.6
CCC(O)(OC)C(C)(C)C | CCC(=O)C(C)(C)C.CO | 7.1 ± 0.4 | 41.7 ± 0.4
C=C(CP)OC | C=C=CP.CO | 33.6 ± 0.4 | 78.5 ± 0.4
COC([SiH3])P/C(C)=C/N | CC(=C\N)/P=C\[SiH3].CO | 7.5 ± 0.7 | 52.7 ± 0.6